Lowest calculated barriers found (electronic energies, gas phase; products apart)

{"reactant": "C#CC(S)[BH-](C)[N+]1(C)NC=C1N=O", "reactions_kcal_mol": [{"product": "C[BH-]1C2(N=O)C(C=C=CS)N[N+]12C", "barrier": 28, "reaction_energy": -12, "error": 2}]}
{"reactant": "CC(CF)OC=N", "reactions_kcal_mol": [{"product": "C=CCF.NC=O", "barrier": 49, "reaction_energy": 8, "error": 1}, {"product": "C/C=C\\F.NC=O", "barrier": 52, "reaction_energy": 5, "error": 1}, {"product": "CC(CF)NC=O", "barrier": 56, "reaction_energy": -16, "error": 1, "type": "[1,3] shift of a group"}, {"product": "C=C(C)OC=N.F", "barrier": 68, "reaction_energy": 13, "error": 1, "type": "loss of hydrogen fluoride"}, {"product": "C=CCF.N=CO", "barrier": 68, "reaction_energy": 18, "error": 1}, {"product": "C[C@@H]1CN[C@H](F)O1", "barrier": 75, "reaction_energy": -11, "error": 1}, {"product": "CCC(F)OC=N", "barrier": 91, "reaction_energy": -6, "error": 1}]}
{"reactant": "C=C1N(C)C1(C)O", "reactions_kcal_mol": [{"product": "C=C(NC)C(C)=O", "barrier": 23, "reaction_energy": -37, "error": 1}, {"product": "C=CC(C)(O)N=C", "barrier": 60, "reaction_energy": -20, "error": 1}]}
{"reactant": "O=C=NCC1CC=N1", "reactions_kcal_mol": [{"product": "C=C/N=C/CN=C=O", "barrier": 35, "reaction_energy": -4, "error": 1, "type": "ring opening"}, {"product": "C=NC(=O)C1CC=N1", "barrier": 48, "reaction_energy": 17, "error": 1, "type": "[3,3] sigmatropic shift"}, {"product": "O=C=NC1CC=NC1", "barrier": 77, "reaction_energy": -23, "error": 1}]}